Computed reactions, easiest found (electronic energies, gas phase; products apart; closed-shell steps only; from a machine-learned potential)

C=CC(O)N(C)SCCC
1. C=CC=O.CCCSNC; energy change 11.0 ± 0.7 kcal/mol, activation energy 41.4 ± 0.7 kcal/mol
2. C/C=C/O.C=NSCCC; energy change 13.2 ± 0.7 kcal/mol, activation energy 54.3 ± 0.7 kcal/mol
3. C=C=CN(C)SCCC.O; energy change 26.1 ± 0.7 kcal/mol, activation energy 61.6 ± 0.7 kcal/mol  (loss of water)


C[C@]12CCCO[C@@]1(C)C2
1. C=C1OCCCC1(C)C; energy change -9.6 ± 0.4 kcal/mol, activation energy 71.9 ± 0.4 kcal/mol
2. C=C1CC1(C)CCCO; energy change 23.2 ± 0.4 kcal/mol, activation energy 73.2 ± 0.4 kcal/mol
3. C=CC[C@]1(C)C[C@]1(C)O; energy change 10.2 ± 0.4 kcal/mol, activation energy 77.8 ± 0.4 kcal/mol
4. CC1=CC1(C)CCCO; energy change 35.0 ± 0.4 kcal/mol, activation energy 77.9 ± 0.4 kcal/mol


CC#C[C@@H]1C[C@H](C)C1
1. C=CC.C=CC#CC; energy change 20.6 ± 0.3 kcal/mol, activation energy 69.7 ± 2.0 kcal/mol  (retro-[2+2] cycloaddition)
2. C=CCC(C)C#CC; energy change -2.0 ± 0.3 kcal/mol, activation energy 97.5 ± 0.3 kcal/mol


CCC(Br)C#CCN
1. Br.CCC=C=C=CN; energy change 20.6 ± 0.6 kcal/mol, activation energy 47.8 ± 0.6 kcal/mol  (loss of hydrogen bromide)
2. C=C.NCC=C=CBr; energy change 28.0 ± 0.6 kcal/mol, activation energy 61.8 ± 0.6 kcal/mol  (loss of ethylene)
3. NC[C@H]1CC[C@H]2[Br+][C-]12; energy change 35.7 ± 0.6 kcal/mol, activation energy 74.5 ± 0.6 kcal/mol
4. C#CC(Br)CC.C=N; energy change 23.9 ± 0.6 kcal/mol, activation energy 78.4 ± 0.6 kcal/mol
5. CCC(Br)/C=C1\CN1; energy change 4.5 ± 0.6 kcal/mol, activation energy 92.9 ± 0.6 kcal/mol


C=C=C1CN(C)OC1OC
1. C=C=C(CN=C)C(O)OC; energy change -28.3 ± 0.7 kcal/mol, activation energy 55.9 ± 2.1 kcal/mol
2. C#CC1=CON(C)C1.CO; energy change 18.9 ± 0.7 kcal/mol, activation energy 70.5 ± 0.7 kcal/mol  (loss of methanol)
3. C=C=C=CNC.COC=O; energy change -18.9 ± 0.7 kcal/mol, activation energy 71.3 ± 0.7 kcal/mol


OC12CCN(PC1)S2
1. CPN1CCC(=O)S1; energy change -7.8 ± 0.6 kcal/mol, activation energy 78.7 ± 0.6 kcal/mol
2. CCN1PCC(=O)S1; energy change -9.0 ± 0.6 kcal/mol, activation energy 81.2 ± 0.6 kcal/mol